Retro-[2+1] cycloaddition: 5 computed examples (electronic energies, gas phase; products apart)

(barrier, reaction energy; kJ/mol)
O=CC1SC1=O | O=CC=S.[C-]#[O+] | 119 ± 2 | +13 ± 2
C[C@]1(O)C(=O)[C@@H]1CO | C/C(O)=C\CO.[C-]#[O+] | 132 ± 1 | -109 ± 1
COC1(C)C(=O)N1[SiH3] | CO/C(C)=N\[SiH3].[C-]#[O+] | 144 ± 2 | -66 ± 2
O=C1CC1(/C=C\O)CCl | C=C(/C=C\O)CCl.[C-]#[O+] | 152 ± 9 | -68 ± 3
CO/C(C)=C1/SC1=N | COC(C)=C=S.[C-]#[NH+] | 176 ± 3 | +118 ± 2